[R]CC(=N)OCCOC: computed barriers for 7 substituents R (electronic energies, gas phase; products apart; closed-shell steps only; lowest routes found; machine-learned potential, ±3 kJ/mol)

R = allyl: C=CCCC(=N)OCCOC → C=CCCC#N.COCCO

| R | barrier (kJ/mol) | reaction energy (kJ/mol) |
|---|---|---|
| fluoromethyl | 262 | +41 |
| aminomethyl | 291 | +35 |
| 2-hydroxyethyl | 286 | +39 |
| 4-aminophenyl | 281 | +48 |
| allyl | 281 | +40 |
| ethynyl | 287 | +58 |
| H | 261 | +38 |